Isomers, calculated energies in kcal/mol (electronic energies, gas phase; best shapes found; machine-learned potential, ±0.7 kcal/mol)

| isomer | energy |
|---|---|
| CO[C@@]1(C)CCO[C@H](Cl)N1 | 0.0 |
| CO[C@@]1(C)CCO[C@@H](Cl)N1 | 3.9 |
| COC(Cl)/N=C(/C)CCO | 11.9 |
| COC(C)(CCO)/N=C/Cl | 14.3 |